Lowest calculated barriers found (gas phase, electronic energies; products apart; closed-shell steps only; ±0.6 kcal/mol)

From C[C@@H]1[C@H](O)CNC1(C)C

| product | barrier (kcal/mol) | reaction energy (kcal/mol) |
|---|---|---|
| CC1[C-](O)C[NH2+]C1(C)C | 77.6 | 70.0 |
| CCC(C)(C)NCC=O | 90.3 | 9.6 |
| C=NC(C)(C)C(C)[CH-][OH2+] | 101.5 | 90.6 |

---

From C[C@@H]1CC[C@@H](N)OC1

| product | barrier (kcal/mol) | reaction energy (kcal/mol) |
|---|---|---|
| CC(CO)CCC=N | 54.9 | 6.5 |
| CCC(C)COC=N | 96.4 | 3.7 |

---

From C[C@@]1(CO)NN[C@@H]1N

| product | barrier (kcal/mol) | reaction energy (kcal/mol) |
|---|---|---|
| CC(C=N)(CO)NN | 61.7 | -7.4 |

---

From CCC(C)/C(F)=N/S

| product | barrier (kcal/mol) | reaction energy (kcal/mol) |
|---|---|---|
| CCC(C)C#[N+][S-].F | 39.8 | 18.6 |
| CCC(C)/C(F)=[NH+]/[S-] | 53.1 | 14.2 |
| C/C=C(/F)NS.C=C | 65.7 | 40.8 |
| CC/C(C)=C(/F)NS | 75.1 | 13.5 |